Calculated reaction energies (gas phase, no zero-point energy; relative to separate molecules; products apart, ions in contact; closed-shell steps only; machine-learned potential)

C1NC1C[CH:1]=[CH2:2].[O+](=[O:3])[O-:4] → C1N[C@H]1C[C@H:1]1[CH2:2][O:3]O[O:4]1 ([3+2] cycloaddition): formed C1–O4, C2–O3; ΔE = -241 ± 3 kJ/mol

C=CC[CH:1]1CN1.O=[O+][O-:2] → C=CC[C:1]1=[NH+]C1.[O-]O[OH:2] (hydrogen transfer between molecules): broken C1–H3; formed H3–O2; ΔE = +82 ± 9 kJ/mol

C=CCC1N[CH2:1]1.O=[O+][O-:2] → C=CCC1[NH+]=[CH:1]1.[O-]O[OH:2] (hydrogen transfer between molecules): broken C1–H3; formed H3–O2; ΔE = +90 ± 9 kJ/mol

C1=C[CH:4]=[CH:3]C1.FC(F)(F)c1c[cH:1]c(C2CN2)c[cH:2]1 → FC(F)(F)C1=C[C@@H:1]2C([C@H]3CN3)=C[C@H:2]1[C@@H:3]1CC=C[C@H:4]21 ([4+2] cycloaddition): formed C1–C4, C2–C3; ΔE = -2 ± 5 kJ/mol

O[C:1](CC1CN1)=[O:2].[PH3:3] → O[C:1](CC1CN1)([OH:2])[PH2:3] (addition): broken P3–H4; formed C1–P3, O2–H4; ΔE = +9 ± 2 kJ/mol

O[C:1](CC1CN1)=[O:2].[PH3:3] → O[C@H:1](C[C@H]1CN1)[O:2][PH2:3] (addition): broken P3–H4; formed C1–H4, O2–P3; ΔE = -2 ± 2 kJ/mol

O=C(O)CC1[CH2:1][NH:2]1.[PH3:3] → O=C(O)CC([CH2:1][PH2:3])[NH2:2] (two become one): broken C1–N2, P3–H4; formed C1–P3, N2–H4; ΔE = -155 ± 2 kJ/mol

O=[C:1](CC1CN1)[OH:2].[PH3:3] → O=[C:1](CC1CN1)[PH2:3].[OH2:2] (exchange): broken C1–O2, P3–H4; formed C1–P3, O2–H4; ΔE = +45 ± 2 kJ/mol

O=[C:1](CC1CN1)[OH:2].[PH3:3] → O=[CH:1]CC1CN1.[OH:2][PH2:3] (exchange): broken C1–O2, P3–H4; formed C1–H4, O2–P3; ΔE = +51 ± 2 kJ/mol

CN(C)[CH:1]1CN1.[N+](#[CH:2])[O-:3] → CN(C)[C:1]1(/[CH:2]=N\[OH:3])CN1 (addition): broken C1–H4; formed C1–C2, H4–O3; ΔE = -142 ± 3 kJ/mol

CN(C1CN1)[CH3:1].[N+](#[CH:2])[O-:3] → CN(C1CN1)[CH2:1]/[CH:2]=N\[OH:3] (addition): broken C1–H4; formed C1–C2, H4–O3; ΔE = -139 ± 3 kJ/mol

CC(C)C1C[NH:1]1.[CH:2]#[N:3] → CC(C)C1C[N:1]1[CH:2]=[NH:3] (addition): broken N1–H4; formed N1–C2, H4–N3; ΔE = -36 ± 2 kJ/mol

CC(C)C1[CH2:1][NH:2]1.N#[CH:3] → CC(C)C([CH2:1][C:3]#N)[NH2:2] (two become one): broken C1–N2, C3–H4; formed C1–C3, N2–H4; ΔE = -173 ± 2 kJ/mol

COCSC(=S)C([CH3:1])=[S:2] → COCSC(=S)C(=[CH2:1])[SH:2] ([1,3] hydrogen shift): broken C1–H3; formed S2–H3; ΔE = +19 ± 3 kJ/mol

CC(=S)C(=S)S[CH2:3][O:2][CH3:1] → CC(=S)C(=S)S[CH:3]=[O:2].[CH4:1] (loss of methane): broken C1–O2, C3–H4; formed C1–H4; ΔE = -6 ± 3 kJ/mol

O=C1C[CH2:2][C:1](=O)[S:3]1 → O=C(C[CH:2]=[C:1]=O)[SH:3] (rearrangement): broken C1–S3, C2–H4; formed S3–H4; ΔE = +128 ± 2 kJ/mol

O=[C:2]1CCC(=[O:1])[S:3]1 → O=[C:2]1CCC(=[S:3])[O:1]1 ([1,3] shift of a group): broken C2–S3; formed O1–C2; ΔE = +33 ± 2 kJ/mol

O=C1C[CH2:2]C(=[O:1])S1 → O=C1C[CH:2]=C([OH:1])S1 ([1,3] hydrogen shift): broken C2–H3; formed O1–H3; ΔE = +73 ± 2 kJ/mol

O=[C:1]1C[CH2:2][C:3](=O)[S:4]1 → O=[C:1]1C[CH2:2]1.O=[C:3]=[S:4] (fragmentation): broken C1–S4, C2–C3; formed C1–C2; ΔE = +180 ± 2 kJ/mol

O=[C:1]1[CH2:2][CH2:3]C(=[O:4])[S:5]1 → C1(=[S:5])[CH2:3][O:4]1.O=[C:1]=[CH2:2] (loss of ketene): broken C1–S5, C2–C3; formed C3–O4; ΔE = +334 ± 2 kJ/mol

C[S:1](=O)(C1CN1)=[O:2].N[NH2:3] → C[S:1](=O)(C1CN1)([OH:2])[NH:3]N (addition): broken N3–H4; formed S1–N3, O2–H4; ΔE = +189 ± 3 kJ/mol

C1O[C@H]1[C@H]1C[NH:1]1.C=C[CH:3]=[CH2:2] → C=C[CH2:3][CH2:2][N:1]1C[C@@H]1[C@H]1CO1 (addition): broken N1–H4; formed N1–C2, H4–C3; ΔE = -61 ± 3 kJ/mol

C1O[C@H]1[C@H]1C[NH:1]1.C=C[CH:3]=[CH2:2] → C=C[C@@H:3]([N:1]1C[C@@H]1[C@H]1CO1)[CH3:2] (addition): broken N1–H4; formed N1–C3, H4–C2; ΔE = -73 ± 3 kJ/mol

C(C=[CH2:3])=[CH2:2].C1N[C@H]1[C@@H]1O[CH2:1]1 → C(=C/[CH2:3][C@H:1]1O[C@H]1[C@H]1CN1)/[CH3:2] (addition): broken C1–H4; formed C1–C3, H4–C2; ΔE = -102 ± 3 kJ/mol

O[BH2:3].c1c[cH:2][cH:1]cc1CC1CN1 → O[BH:3][C@@H:2]1C=CC(C[C@@H]2CN2)=C[CH2:1]1 (addition): broken B3–H4; formed C1–H4, C2–B3; ΔE = +14 ± 4 kJ/mol

C=[C:1]1C(O)=C(C)[CH2:2]1 → C=[C:1]=C(O)C(C)=[CH2:2] (ring opening): broken C1–C2; ΔE = +35 ± 1 kJ/mol

C[C:3]1=C([OH:4])[C:2](=[CH2:1])C1 → C[C@:3]12C[C@:2]1([CH3:1])C2=[O:4] (rearrangement): broken O4–H5; formed C1–H5, C2–C3; ΔE = +26 ± 1 kJ/mol

C=[C:1]1CC(C)=[C:2]1[OH:3] → C=[CH:1]CC(C)=[C:2]=[O:3] (rearrangement): broken C1–C2, O3–H4; formed C1–H4; ΔE = -28 ± 1 kJ/mol

CC1=C(O)C(=[CH2:1])[CH2:2]1 → CC1=C(O)C([CH3:1])=[CH:2]1 ([1,3] hydrogen shift): broken C2–H3; formed C1–H3; ΔE = +145 ± 1 kJ/mol

C[C:3]1=[C:4](O)[C:2](=[CH2:1])C1 → C[C:3]12C[C:2]1=[C:4](O)[CH2:1]2 (rearrangement): broken C1–C2, C3–C4; formed C1–C3, C1–C4, C2–C3; ΔE = +182 ± 1 kJ/mol

C[SH:3].c1c[cH:2]o[c:1]1C1CN1 → C[S:3][C@@:1]1([C@H]2CN2)C=C[CH2:2]O1 (addition): broken S3–H4; formed C1–S3, C2–H4; ΔE = -16 ± 3 kJ/mol

C[SH:3].c1c(C2CN2)o[cH:2][cH:1]1 → C[S:3][C@H:1]1C=C([C@@H]2CN2)O[CH2:2]1 (addition): broken S3–H4; formed C1–S3, C2–H4; ΔE = -25 ± 3 kJ/mol

C[SH:3].c1c[cH:2][c:1](C2CN2)o1 → C[S:3][C@:1]1([C@H]2CN2)OC=C[CH2:2]1 (addition): broken S3–H4; formed C1–S3, C2–H4; ΔE = -23 ± 3 kJ/mol

C[SH:3].c1c(C2CN2)o[cH:2][cH:1]1 → C[S:3][C@H:2]1OC([C@H]2CN2)=C[CH2:1]1 (addition): broken S3–H4; formed C1–H4, C2–S3; ΔE = -25 ± 3 kJ/mol

C[SH:3].c1c[cH:2][c:1](C2CN2)o1 → C[S:3][C@:1]1([C@@H]2CN2)OC=C[CH2:2]1 (addition): broken S3–H4; formed C1–S3, C2–H4; ΔE = -27 ± 3 kJ/mol

C[SH:3].c1c[cH:2][c:1](C2CN2)o1 → C[S:3][C@H:2]1C=CO[C@@H:1]1[C@H]1CN1 (addition): broken S3–H4; formed C1–H4, C2–S3; ΔE = -21 ± 3 kJ/mol